Calculated reactions (electronic energies, gas phase; relative to separate molecules)

Start: OC12CCN1S2

| product | barrier (kJ/mol) |
|---|---|
| OC1=[N+]([S-])CC1 | 74 ± 2 |
| O=C1CCNS1 | 209 ± 2 |
| OC1(S)CC=N1 | 239 ± 9 |

Start: C[Si](C)(C)C=N.S

| product | barrier (kJ/mol) |
|---|---|
| C[Si](C)(C)C(N)S | 78 ± 2 |
| C.C[Si](C)(S)C=N | 214 ± 2 |
| C[Si](C)(C)CNS | 287 ± 2 |

Start: CC(=O)O.N=CF

| product | barrier (kJ/mol) |
|---|---|
| CC(=O)OC(N)F | 66 ± 2 |
| C=C(O)OC(N)F | 169 ± 2 |
| CC(=O)NC(O)F | 226 ± 2 |
| CC(=O)/N=C\F.O | 226 ± 2 |

Start: C=C/C=C/OC.N=CC1CO1

| product | barrier (kJ/mol) |
|---|---|
| CO[C@@H]1C=CC[C@H]([C@H]2CO2)N1 | 92 ± 3 |
| CO[C@@H]1C=CC[C@H]([C@@H]2CO2)N1 | 98 ± 3 |
| C/C=C\[C@@H](/N=C/[C@H]1CO1)OC | 170 ± 3 |
| C/C=C\[C@@H](OC)[C@@H]1O[C@@H]1C=N | 222 ± 3 |
| COC/C=C\C[C@@H]1O[C@@H]1C=N | 245 ± 3 |
| CO/C=C/[C@@H](C)[C@@H]1O[C@@H]1C=N | 259 ± 9 |